Calculated reaction energies (gas phase, electronic energies; products apart; machine-learned potential)

reaction, reaction energy (kcal/mol)
CC1=C(C)C(O)C=C1S>>CC1=C(O)CC(S)=C1C  -5.3 ± 0.6
CC1=C(C)C(O)C=C1S>>CC1=CC(O)C(S)=C1C  -1.9 ± 0.6
CC1=C(C)C(O)C=C1S>>CC1=C(S)C[C@H]2O[C@@]12C  9.2 ± 0.6
CC1=C(C)C(O)C=C1S>>CC1=C(S)[C@H]2O[C@H]2[C@@H]1C  13.4 ± 0.6
CC1=C(C)C(O)C=C1S>>CC1=C(C)C(=S)C=C1.O  5.5 ± 0.6
CC1=C(C)C(O)C=C1S>>C=C1C(C)=C(S)CC1O  -2.6 ± 0.6
N=C(S)C1=NOCC1>>NC(=S)C1=NOCC1  -11.7 ± 0.6
N=C(S)C1=NOCC1>>C/C=C(\N=O)C(=N)S  29.2 ± 0.6
CCC(N)(NC)SC>>CC/C(N)=N/C.CS  8.2 ± 0.6
CCC(N)(NC)SC>>CC/C(=N/C)SC.N  8.3 ± 0.6
CCC(N)(NC)SC>>CCC(N)([S-])[NH+](C)C  16.8 ± 0.6
CCC(N)(NC)SC>>C/C=C(/NC)SC.N  14.3 ± 0.6
C=C=C[C@]1(N)C[C@@H]1F>>C=C/C=C(N)\C=C\F  -28.0 ± 0.6
C=C=C[C@]1(N)C[C@@H]1F>>C=C=C.N=C1CC1F  38.0 ± 0.6
C1=CCC2C=C2C=1>>C#CC=C=CC=C  -35.8 ± 0.3
C1=CCC2C=C2C=1>>C1#CCC2CC2=C1  6.3 ± 0.3
F[C@]12C[C@H](CCCO1)O2>>C=CCCCOC(=O)F  -10.8 ± 0.6
F[C@]12C[C@H](CCCO1)O2>>O=C(F)CC1CCCO1  -18.3 ± 0.6
F[C@]12C[C@H](CCCO1)O2>>C=C(F)OCCCC=O  14.3 ± 0.6
F[C@]12C[C@H](CCCO1)O2>>C=CC[C@H]1C[C@](O)(F)O1  6.5 ± 0.6
F[C@]12C[C@H](CCCO1)O2>>OC1C=C(F)OCCC1  5.3 ± 0.6